Calculated reaction energies (gas phase, electronic energies; relative to the pair in contact; products in contact; from a machine-learned potential, ±0.6 kcal/mol)

{"reactant": "C=C[O-].CS(=O)CBr", "reactions_kcal_mol": [{"product": "C/S([O-])=C\\Br.C=CO", "reaction_energy": 8.7, "type": "hydrogen transfer between molecules"}, {"product": "C/S([O-])=C/Br.C=CO", "reaction_energy": 6.8, "type": "hydrogen transfer between molecules"}, {"product": "CS(=O)CCC=O.[Br-]", "reaction_energy": -52.4, "type": "substitution at carbon"}, {"product": "C=COS(C)=O.[CH2-]Br", "reaction_energy": 41.0, "type": "substitution at sulfur"}, {"product": "C=CO.C=S([O-])CBr", "reaction_energy": 11.3, "type": "hydrogen shift, carried by another molecule"}]}